Substitution at oxygen, calculated reaction energy (gas phase, electronic energies; relative to the pair in contact; products in contact; closed-shell steps only; ±0.8 kcal/mol)

(reaction energy; kcal/mol)
C#CCCOCOC.O=[N+]=O | C#CCC[O+]=C.CO[N+](=O)[O-] | -4.5
COCOCCO.O=[N+]=O | C=[O+]CCO.CO[N+](=O)[O-] | -6.1
COCOCC(=O)OC.O=[N+]=O | COC[O+]([O-])CC(=O)OC.N#[O+] | 34.8
COCOCC(F)F.O=[N+]=O | C=[O+]CC(F)F.CO[N+](=O)[O-] | -0.3
COCOCC1CCC1.O=[N+]=O | C=[O+]CC1CCC1.CO[N+](=O)[O-] | -5.2
COCOCN.O=[N+]=O | C=[NH2+].COCO[N+](=O)[O-] | -17.9
COCOC[N+](=O)[O-].[Br-] | COCOCN=O.[O-]Br | 62.1
CC#CCOCOC.O=[N+]=O | C=[O+]CC#CC.CO[N+](=O)[O-] | 2.0